[1,3] shift of a group, calculated barrier and reaction energy (gas phase, no zero-point energy; closed-shell steps only)

(barrier, reaction energy; kJ/mol)
CO/C=C(\C)OC#N → CC(C)(C=O)OC#N: 316 ± 3, -97 ± 2
N/N=C(\Cl)N1CC1F → NN1CC(F)N=C1Cl: 186 ± 9, -97 ± 2
CCO/C(=C\O)NC(C)N → CCOC(=N)[C@H](O)[C@H](C)N: 298 ± 3, -79 ± 3
C=COCl → O=CCCl: 110 ± 9, -205 ± 1
C[C@H]([SiH3])C(=N)[C@H](Cl)Br → C/C=C(\N[SiH3])C(Cl)Br: 215 ± 2, -46 ± 2
CCC(F)/C(Cl)=C\F → CC/C=C(/Cl)C(F)F: 297 ± 2, -23 ± 2
CCSC#CC(CN)CF → CCC(=C=S)C(CN)CF: 257 ± 3, -55 ± 3
C[C@@H](N)C#C[C@H](C)O → CC=C=C(O)C(C)N: 278 ± 2, -18 ± 2
C[C@H]1O[C@H](Br)C1=C=S → CC1OC=C1C(=S)Br: 108 ± 3, -40 ± 2
O=NSCO → OCON=S: 186 ± 2, 28 ± 1